Loss of hydrogen chloride, calculated barrier and reaction energy (electronic energies, gas phase; reactants and products apart; closed-shell steps only; ±3 kJ/mol)

barrier, reaction energy in kJ/mol
C#CC(C)(Cl)SS>>C#CC(C)=S=S.Cl  119  53
C=C(/C=C/S)CC(Cl)PC>>C=C(/C=C/S)C/C=P\C.Cl  213  73
CN[C@@]1(C#N)O[C@H]1Cl>>C/N=C(\C#N)C=O.Cl  34  -26
C=C(Cl)C(P)C(C)=C1CC1>>C#CC(P)C(C)=C1CC1.Cl  288  132
C[C@@H](Cl)C[C@@H](S)C[SiH3]>>C=CCC(S)C[SiH3].Cl  241  95
BC(=O)NO.C[C@@H]1N[C@@]1(Cl)Br>>B/C(O)=[NH+]/[O-].CC1N=C1Br.Cl  81  81
OC(Cl)CC#CC1CC1>>Cl.O=CCC#CC1CC1  157  54
C[C@H](Cl)O[C@@H](C)P>>C=COC(C)P.Cl  178  92
COCC(C)(Cl)C(=S)OC>>C=C(COC)C(=S)OC.Cl  230  66
C=C(Cl)[C@@H](O)[C@@H](C)F>>C=C=C(O)C(C)F.Cl  321  130
C=C1[C@@H]2CS[C@H]1[C@H](Cl)N2>>C=C1[C@@H]2CS[C@H]1C=N2.Cl  106  62
N/C=C1/OCC(=S)C1(Cl)Cl>>Cl.N=CC1=C(Cl)C(=S)CO1  65  -15